Easiest reactions found, calculated (gas phase, electronic energies; reactants and products apart; machine-learned potential)

OC=C=C=S
  O=CC=C=S   ΔE -15.2 ± 0.4 kcal/mol   barrier 37.4 ± 0.4 kcal/mol  ([1,3] hydrogen shift)
  C#CC(O)=S   ΔE -1.4 ± 0.4 kcal/mol   barrier 75.8 ± 0.3 kcal/mol  ([1,3] shift of a group)
  O=C=C=C=S.[H][H]   ΔE 6.6 ± 0.4 kcal/mol   barrier 83.5 ± 0.3 kcal/mol  (loss of hydrogen)

---

C=CC[C@@]1(CO)[SiH2][C@@H]1N
  C=CCC1=C[SiH2]OC1.N   ΔE -45.5 ± 0.6 kcal/mol   barrier 26.0 ± 0.6 kcal/mol  (loss of ammonia)
  C[C@H]1C[C@@]2(CO1)[SiH2][C@@H]2N   ΔE -10.1 ± 0.6 kcal/mol   barrier 57.8 ± 0.7 kcal/mol

---

CN1SC(S)=NC1(S)N=S
  C=NS/C(S)=N\C(S)=N\S   ΔE -17.1 ± 2.1 kcal/mol   barrier 22.6 ± 2.1 kcal/mol
  C=NS/C(S)=N\C(S)=N/S   ΔE -14.3 ± 2.1 kcal/mol   barrier 25.8 ± 2.1 kcal/mol
  CNS/C(S)=N\C(=S)N=S   ΔE 1.8 ± 2.1 kcal/mol   barrier 26.5 ± 2.1 kcal/mol
  CN1SC(=S)NC1(S)N=S   ΔE -10.2 ± 2.1 kcal/mol   barrier 32.9 ± 2.1 kcal/mol  ([1,3] hydrogen shift)

---

C=C(CCC)C(C)(F)S
  C=C(CCC)C(C)=S.F   ΔE 6.7 ± 0.6 kcal/mol   barrier 42.7 ± 0.6 kcal/mol  (loss of hydrogen fluoride)
  CCC[C@@]1(C)S[C@]1(C)F   ΔE -6.5 ± 0.6 kcal/mol   barrier 48.1 ± 0.7 kcal/mol
  CCC[C@@]1(C)S[C@@]1(C)F   ΔE -6.5 ± 0.6 kcal/mol   barrier 51.1 ± 0.6 kcal/mol

---

Cn1[nH]s[nH]o1.O=CSCS
  Cn1[nH]s[nH]o1.SCS.[C-]#[O+]   ΔE 7.1 ± 0.8 kcal/mol   barrier 37.7 ± 0.8 kcal/mol  (loss of carbon monoxide)
  Cn1o[nH]sn1C=O.SCS   ΔE 2.5 ± 0.8 kcal/mol   barrier 45.1 ± 0.8 kcal/mol

---

C=C[C@@H]1C[C@@]12C[C@@H]2C
  C/C=C\CC1=C(C)C1   ΔE 7.1 ± 0.3 kcal/mol   barrier 51.2 ± 0.3 kcal/mol
  C/C=C/CC1=CC1C   ΔE 9.3 ± 0.3 kcal/mol   barrier 62.2 ± 0.3 kcal/mol

---

CC(C)([SiH3])C(O)Br
  Br.CC(C)([SiH3])C=O   ΔE 12.1 ± 0.5 kcal/mol   barrier 22.0 ± 0.5 kcal/mol  (loss of hydrogen bromide)
  CC(C)=CBr.O[SiH3]   ΔE -7.7 ± 0.5 kcal/mol   barrier 44.7 ± 0.5 kcal/mol
  CC(C)[SiH3].O=CBr   ΔE 14.8 ± 0.5 kcal/mol   barrier 88.7 ± 0.5 kcal/mol

---

CC(Br)=C=C[C@@H](O)[Si@H](C)O
  Br.CC#C/C=C(\O)[SiH](C)O   ΔE 6.3 ± 0.7 kcal/mol   barrier 43.6 ± 0.7 kcal/mol  (loss of hydrogen bromide)
  C#CC(C)Br.C[SiH](O)C=O   ΔE 23.6 ± 0.7 kcal/mol   barrier 46.0 ± 0.7 kcal/mol
  C/C(Br)=C/[C@@H]1[C@@H](O)[Si@]1(C)O   ΔE -1.2 ± 0.7 kcal/mol   barrier 49.9 ± 0.7 kcal/mol
  C[C@H](Br)C1=C[C@@H](O)[Si@H](C)O1   ΔE -20.0 ± 0.7 kcal/mol   barrier 63.7 ± 0.7 kcal/mol
  CC(Br)=C=C=C[SiH](C)O.O   ΔE 12.0 ± 0.7 kcal/mol   barrier 69.7 ± 0.7 kcal/mol  (loss of water)